Calculated relative energies of isomers, kcal/mol (gas phase, no zero-point energy; best shapes found; machine-learned potential, ±0.6 kcal/mol)

CNC(=O)SC(C)F  0
CC(F)N(C)C(O)=S  2
C/N=C(/O)SC(C)F  17

---

CC1=CN=C(C)C1(C)Cl  0
CC1=CN=C(C)C(Cl)C1  0
C=C1C=N[C@@H](C)[C@@]1(C)Cl  5
C=C1[C@H](C)N=C[C@]1(C)Cl  7
C[C@@H]1N=C[C@@]2(C)C[C@@]12Cl  13
C=C[C@]1(Cl)C[C@]1(C)C=N  31

---

[NH2+]=CC(F)F  0
C=[NH+]C(F)F  4
F[C@@H]1[NH2+][C@@H]1F  26
F/C=C/[NH2+]F  68

---

C1=CP2SC[SiH]2O1  0
O=C[C@@H]1[Si@H]2CSP12  35
O/C=C1\[SiH]2CSP12  47
O=C=C1P[SiH]1CS  50